Computed reactions, easiest found (gas phase, no zero-point energy; reactants and products apart)

Start: CCl.S

| product | barrier (kJ/mol) | reaction energy (kJ/mol) | kind |
|---|---|---|---|
| CS.Cl | 227 ± 1 | -12 ± 1 |  |

Start: C#[N+][O-].NCCl

| product | barrier (kJ/mol) | reaction energy (kJ/mol) | kind |
|---|---|---|---|
| C=N.O/N=C\Cl | 76 ± 2 | -21 ± 2 |  |
| O/N=C\NCCl | 89 ± 2 | -114 ± 2 | addition |
| C#N.[O-][NH2+]CCl | 220 ± 2 | 39 ± 2 | substitution at oxygen |
| N/C=N\OCCl | 385 ± 9 | -138 ± 2 |  |